[R]CN=C with nitrone ([3+2] cycloaddition): computed barriers for 5 substituents R (electronic energies, gas phase; relative to separate molecules; lowest routes found; machine-learned potential, ±0.8 kcal/mol)

R = trifluoromethoxy: C=NCOC(F)(F)F.C=[N+](C)[O-] → CN1CN(COC(F)(F)F)CO1

| R | barrier (kcal/mol) | reaction energy (kcal/mol) |
|---|---|---|
| trifluoromethyl | 11.9 | -22.6 |
| trifluoromethoxy | 11.3 | -23.5 |
| cyclopropyl | 14.1 | -22.3 |
| methylthio | 14.1 | -24.0 |
| acetamido | 11.3 | -22.9 |